Loss of hydrogen sulfide, calculated barrier and reaction energy (gas phase, electronic energies; products apart; closed-shell steps only; from a machine-learned potential)

barrier, reaction energy in kcal/mol
OC(S)OCF>>O=COCF.S  39.9 ± 0.4  -0.7 ± 0.4
C=CC(C)(S)N(C)C>>C=C=C(C)N(C)C.S  42.4 ± 0.6  +29.3 ± 0.6
CS[C@@](O)(S)[C@H](N)O>>CSC(=O)C(N)O.S  42.8 ± 0.6  +2.5 ± 0.6
CN=C=C[Si@@H](C)[C@@H](Br)[C@@H](O)S>>CN=C=C[Si@@H](C)[C@@H](Br)C=O.S  50.0 ± 0.8  +12.7 ± 0.8
CN/C=C/C(C)(S)CBr>>C=C(/C=C/NC)CBr.S  50.1 ± 0.6  +16.8 ± 0.6
CCC(N)(S)NCN>>CC/C(N)=N\CN.S  54.7 ± 0.6  +6.8 ± 0.6
COC(S)CC#CN=O>>CO/C=C/C#CN=O.S  55.9 ± 0.7  +13.7 ± 0.6
C=C1[C@@H](S)CC[C@]1(C)CC>>C=C1C=CCC1(C)CC.S  61.9 ± 2.1  +15.0 ± 0.7
CCC1=C(C)OC(=O)C(S)C1>>CCc1ccc(=O)oc1C.S  68.3 ± 2.1  +7.4 ± 0.8
C=C(CCS)[SiH2]N>>C=CC(=C)[SiH2]N.S  71.7 ± 0.5  +18.4 ± 0.5
C=C(C)C(CN)SS>>C=C(C)C(=S)CN.S  75.1 ± 2.1  +20.7 ± 0.6
C=C(S)C(=O)C(C)C>>C#CC(=O)C(C)C.S  89.0 ± 2.1  +39.1 ± 0.6